Isomers, calculated energies in kcal/mol (gas phase, electronic energies; best shapes found; from a machine-learned potential)

| isomer | energy |
|---|---|
| CN(O)[C@@H]1NP[C@H]1N | 0 |
| CN(O)C(C=N)NP | 2 ± 1 |
| CN1O[C@@H](N)[C@H]1NP | 4 ± 1 |
| CN(O)/C(=C\N)NP | 5 ± 1 |

---

| isomer | energy |
|---|---|
| CN1CC(=O)CC=CS1 | 0 |
| C=C1CN(C)SC=CO1 | 20 ± 1 |
| C=C(/C=N/C)OCC=S | 20 ± 1 |
| C=NCC(=C)OCC=S | 29 ± 1 |
| C=C1CN(C)S[C]CO1 | 55 ± 1 |
| CN1CC2=[O+][CH-]C(C2)S1 | 68 ± 2 |

---

| isomer | energy |
|---|---|
| C=CC=C=CN=C=O | 0 |
| C#C/C=C/CN=C=O | 1 ± 1 |
| C#CC(C=C)OC#N | 33 ± 1 |

---

| isomer | energy |
|---|---|
| CS[SiH2]C(C)SC | 0 |
| CSC(C)([SiH3])SC | 22 ± 1 |
| CS[S+](C)[C-](C)[SiH3] | 55 ± 1 |